Easiest reactions found, calculated (gas phase, no zero-point energy; relative to separate molecules; machine-learned potential)

C[Si](C)(Cl)Cc1ccc(F)cc1.O=[O+][O-]

| product | barrier (eV) | reaction energy (eV) | kind |
|---|---|---|---|
| C[Si](C)(Cl)CC1=CC=C(F)[C@@H]2OOO[C@H]12 | 0.60 ± 0.05 | -0.95 ± 0.05 | cycloaddition |
| C[Si](C)(Cl)Cc1ccc(F)cc1OOO | 1.43 ± 0.10 | -1.96 ± 0.05 | addition |

C[Si](C)(Cl)Cc1ccco1.O=[O+][O-]

| product | barrier (eV) | reaction energy (eV) | kind |
|---|---|---|---|
| C[Si](C)(Cl)C[C@@]12OC=C[C@@H]1OOO2 | 0.11 ± 0.05 | -2.03 ± 0.05 | [3+2] cycloaddition |
| C[Si](C)(Cl)CC1=C[C@@H]2OOO[C@@H]2O1 | 0.15 ± 0.05 | -2.11 ± 0.04 | [3+2] cycloaddition |